Isomers, calculated energies in kJ/mol (gas phase, no zero-point energy; best shapes found; ±3 kJ/mol)

CC(=O)O[Si@@H]1OCO[C@@H](C)O1 < CC(=O)OCO[SiH2]OC(C)=O < C=C(O)O[SiH2]OCOC(C)=O < C=C(O)OCO[SiH2]OC(C)=O
0, 108, 215, 221

---

CC(=O)P(O)O < C=C(O)P(O)O < CC(=O)P([O-])[OH2+]
0, 43, 117

---

CC(=S)C/C=C(\N)C=S < CC(=S)C/C=C(/N)C=S < CC(=S)C(C)C(N)=C=S < C[C@@]1(S)C[C@@H]1C(N)=C=S < C[C@@]12C[C@@H]1[C@@H](N)[C]SS2
0, 13, 54, 99, 148

---

FCCO[SiH](F)c1ccco1 < FC(F)CO[SiH2]c1ccco1 < O=CC=C=C[SiH2]OCC(F)F < FC(F)CO/[SiH]=C1/C=CCO1 < FC1(F)CO[SiH2][C@@H]2C=C[C@@H]1O2
0, 206, 313, 377, 401

---

CCC1=CC(C)SC1 < CC/C=C(\C=S)CC < C/C=C/C(=C\S)CC < CC/C=C(/C=S)CC
0, 66, 67, 73

---

CC1=CN(C)OC1 ≈ C=C(C)/C=[N+](/C)[O-] < C=C(C)[CH-][N+](=C)O < CC1=CC1N(C)O < [CH]N(C)OC(=C)C
0, 0, 143, 156, 181

---

C[C@@]12OCO[C@@H]1SC2=O < CC1(C=S)OCOC1=O < CC1(C=O)OCOC1=S < CC(C=O)(C=S)OC=O < C=C1C(=O)SC1OCO < CC(=C=O)OCOC=S
0, 7, 33, 35, 65, 163

---

CN=C=NC(C)(Cl)N=O < CC(Cl)(N=O)/N=C1/CN1 < CC(Cl)(/N=C1/C[N-]1)[NH+]=O
0, 105, 212

---

C=C1SCN=C1O < C=CSCN=C=O < C=NC(=O)C(C)=S < CC1=[S+]CN=C1[O-]
0, 39, 80, 102

---

NOC1=PCC1 < C=CC(=P)ON < NOC1=CCP1 < NOC1C=CP1
0, 23, 29, 54